Lowest calculated barriers found (electronic energies, gas phase; reactants and products apart; closed-shell steps only; from a machine-learned potential)

Start: C=C(C)C(C)=N.O=CO

| product | barrier (eV) | reaction energy (eV) |
|---|---|---|
| C=C(C)C(C)(N)OC=O | 0.23 ± 0.03 | -0.45 ± 0.03 |
| CC(=N)C(C)(C)OC=O | 1.50 ± 0.03 | -0.53 ± 0.03 |
| CC(=N)C(C)COC=O | 1.74 ± 0.03 | -0.49 ± 0.03 |
| C=C(CC(O)O)C(C)=N | 1.94 ± 0.03 | -0.03 ± 0.03 |
| C=C(C)C(=N)CC(O)O | 3.43 ± 0.03 | -0.07 ± 0.03 |

Start: CC#CCC(=N)CCl

| product | barrier (eV) | reaction energy (eV) |
|---|---|---|
| CC#C/C=C(/N)CCl | 2.69 ± 0.02 | -0.10 ± 0.02 |
| CC#CC/C(N)=C\Cl | 3.83 ± 0.02 | 0.16 ± 0.02 |
| CC#CCC#N.CCl | 4.38 ± 0.03 | 0.43 ± 0.02 |

Start: CNC(CN)(CN)C(C)N

| product | barrier (eV) | reaction energy (eV) |
|---|---|---|
| CC=N.CNC(CN)CN | 4.19 ± 0.03 | 0.67 ± 0.03 |
| C.NCC1(CN)NCC1N | 4.45 ± 0.09 | 0.61 ± 0.03 |

Start: C=CN(C)/C(CNCC)=N\N

| product | barrier (eV) | reaction energy (eV) |
|---|---|---|
| C=CN(C)/C=N\N.C=NCC | 3.73 ± 0.03 | 0.97 ± 0.03 |

Start: C#CCC(C)=N.O=[O+][O-]

| product | barrier (eV) | reaction energy (eV) |
|---|---|---|
| CC(=N)CC1=COOO1 | 0.33 ± 0.03 | -2.75 ± 0.03 |

Start: CC(=N)CCl

| product | barrier (eV) | reaction energy (eV) |
|---|---|---|
| C/C(N)=C\Cl | 2.75 ± 0.02 | 0.16 ± 0.02 |
| C=C(N)CCl | 2.94 ± 0.02 | 0.12 ± 0.02 |
| CC1=NC1.Cl | 3.17 ± 0.02 | 1.70 ± 0.02 |
| CC1(Cl)CN1 | 3.20 ± 0.02 | 0.75 ± 0.02 |
| CC#N.CCl | 4.28 ± 0.02 | 0.24 ± 0.02 |
| C.N#CCCl | 4.46 ± 0.02 | 0.44 ± 0.02 |